Isomers by computed energy, kcal/mol (gas phase, no zero-point energy; best shapes found; ±0.8 kcal/mol)

C=C(C)C(C)(C=C=O)SCO  0
CC1(C)OCSC1(C)C#CO  16
C=C(C)C(C)(C#CO)SCO  30